Isomers by computed energy, kcal/mol (electronic energies, gas phase; best shapes found; from a machine-learned potential, ±0.6 kcal/mol)

isomer,energy
CC1(CN)N=CCC1=O,0.0
Cc1c(O)ccn1CN,1.9
CC1(CN)N=CC=C1O,2.8
CC1=NC=CC1(O)CN,14.0

isomer,energy
CO/C=C1\CP1,0.0
C#CPCOC,9.9
COCP1C=C1,13.5
C1#[PH]COCC1,37.2

isomer,energy
CC(=O)C(Cl)=C=O,0.0
O=C1CC(O)=C1Cl,4.2
O=C1CC(=O)C1Cl,5.0
O=C1C=C(O)C1Cl,5.3
O=C(Cl)C1CC1=O,11.9

isomer,energy
C#CC(C)(CCO)SN=C,0.0
C#CC1(C)CCO/S1=N\C,17.2
C#CC1(C)CCON(C)S1,23.2

isomer,energy
C=C=CC(C=O)CC=C,0.0
C=C=C/C=C\OCC=C,14.4
C=C=C/C=C\OC1CC1,19.6

isomer,energy
CC(=O)NCC(=O)CCO,0.0
CC(=O)N/C=C(\O)CCO,6.4
CC1=NCC(O)(CCO)O1,8.4
C=C1NCC(O)(CCO)O1,24.3

isomer,energy
CC/C(C)=C(/C#N)C(C)=O,0.0
C/C=C(C)/C(C#N)=C(\C)O,7.4
CC(=O)C1=C(C)C(C)C1=N,20.3
C/C=C(\C)C(=C=N)C(C)=O,24.2
C=C(O)C(=C=N)/C(C)=C/C,39.0
C=C/C(C)=C(\[C]N)C(C)=O,54.3

isomer,energy
C#C/C(=N\N)C(=O)C(=S)S,0.0
C#C/C(=N\N)C1(S)SC1=O,7.6
C#C/C(=N\N)C1(S)OC1=S,23.0
C=C=C(N=N)C1(S)OC1=S,32.4

isomer,energy
COC1=CC(C(C)=N)C1,0.0
CO[C@@H]1C=C[C@H]1C(C)=N,7.9
COC1=C[C@@H]2[C@H]1[C@]2(C)N,24.2

isomer,energy
CCOC(C)(C)C(=O)S,0.0
CC1(C)OCCC1(O)S,2.1
C=C(C)C(O)(S)CCO,15.1